Calculated reactions, lowest barriers found (gas phase, no zero-point energy; products apart)

{
  "reactant": "C=C=C(Br)[C@@H](C)[C@](O)(S)CC",
  "reactions_kcal_mol": [
    {
      "product": "C=C=C(Br)C(C)C(=S)CC.O",
      "barrier": 39.0,
      "reaction_energy": 9.2,
      "error": 0.8,
      "type": "loss of water"
    },
    {
      "product": "C=C=C(Br)C(C)C(=O)CC.S",
      "barrier": 43.6,
      "reaction_energy": 6.0,
      "error": 0.8,
      "type": "loss of hydrogen sulfide"
    },
    {
      "product": "C=C=C(Br)CC.CCC(O)=S",
      "barrier": 70.3,
      "reaction_energy": 5.3,
      "error": 0.8
    }
  ]
}
{
  "reactant": "CC(Br)(C(=O)F)C1OO1",
  "reactions_kcal_mol": [
    {
      "product": "CC(Br)(C(=O)O)C(=O)F",
      "barrier": 32.0,
      "reaction_energy": -87.6,
      "error": 2.3
    },
    {
      "product": "C/C(Br)=C\\OOC(=O)F",
      "barrier": 64.5,
      "reaction_energy": -1.6,
      "error": 0.6
    }
  ]
}
{
  "reactant": "CC1=C[SiH]1N",
  "reactions_kcal_mol": [
    {
      "product": "C=C(C)[Si-]=[NH2+]",
      "barrier": 40.0,
      "reaction_energy": -5.5,
      "error": 0.4
    },
    {
      "product": "C/C=C/[SiH]=N",
      "barrier": 54.4,
      "reaction_energy": 7.1,
      "error": 0.5
    },
    {
      "product": "C=C(C)[SiH]=N",
      "barrier": 57.2,
      "reaction_energy": 7.8,
      "error": 0.5
    },
    {
      "product": "C#C[SiH](C)N",
      "barrier": 80.3,
      "reaction_energy": -13.9,
      "error": 0.4
    },
    {
      "product": "C=C=C[Si-]=[NH2+].[H][H]",
      "barrier": 85.8,
      "reaction_energy": 37.6,
      "error": 0.4,
      "type": "loss of hydrogen"
    }
  ]
}